[1,5] hydrogen shift, calculated barrier and reaction energy (gas phase, no zero-point energy; closed-shell steps only; ±0.6 kcal/mol)

(barrier, reaction energy; kcal/mol)
- CC(=O)C#C/C=N\O → CC(O)=C=C=C=NO: 68, 29
- [SiH3]/N=C(\Cl)C1=CCC1 → [SiH3]N/C(Cl)=C1\C=CC1: 78, 9
- CC(=O)OCCc1ccccc1 → CC(=O)OCCC1=C=CC=CC1: 110, 76
- C/C(N)=C(O)/C=C(/N)Cl → CC(=N)/C(O)=C\C(N)Cl: 44, -3
- COC1C=CC=C1C → COC1=CC=CC1C: 27, -7
- C/C(=C/O)C(=O)C(C)(N)O → C/C(C=O)=C(/O)C(C)(N)O: 5, 3